Calculated reactions (electronic energies, gas phase; reactants and products apart; closed-shell steps only)

CC/N=C\[N:1]=[O:2].C[CH:3]([OH:4])[O:5]CF>>CC/N=C\[N:1]([OH:2])[O:5]CF.C[CH:3]=[O:4]
broken C3–O5, O4–H6; formed N1–O5, O2–H6
barrier 176 ± 9 kJ/mol; energy change 75 ± 9 kJ/mol

CC(OCF)[OH:3].CC/[N:1]=[CH:2]\N=O>>CC[N:1]([CH2:2]N=O)[O:3]C(C)OCF
broken O3–H4; formed N1–O3, C2–H4
barrier 379 ± 9 kJ/mol; energy change 77 ± 9 kJ/mol


CC(=[CH2:1])[CH:2]1C(=[C:4]=O)[CH2:3]1>>CC1=[CH:2]C(=[CH2:3])[C:4](=O)[CH2:1]1
broken C2–C3; formed C1–C4
barrier 161 ± 1 kJ/mol; energy change -187 ± 1 kJ/mol

CC(=[CH2:1])[CH:2]1[CH2:3][C:4]1=C=O>>CC([CH3:1])=[CH:2][CH:3]=[C:4]=C=O
broken C2–C4, C3–H5; formed C1–H5
barrier 232 ± 8 kJ/mol; energy change -36 ± 1 kJ/mol

C[C:2](C1C(=[C:4]=O)[CH2:3]1)=[CH2:1]>>C[C:2]1([CH3:1])C2C(=[CH:3]2)[C:4]1=O
broken C3–H5; formed C1–H5, C2–C4
barrier 320 ± 1 kJ/mol; energy change 158 ± 1 kJ/mol

C[C:2](=[CH2:1])[CH:3]1CC1=C=O>>C[C@H:2]1[CH2:1][C@@:3]12CC2=C=O
broken C3–H4; formed C1–C3, C2–H4
barrier 348 ± 8 kJ/mol; energy change 63 ± 1 kJ/mol


BrCNC1=[CH:3][NH:4]1.FC[C:1]1=[CH:2]OC1>>FC[C:1]1([CH:3]2C(NCBr)=[N:4]2)CO[CH2:2]1
broken N4–H5; formed C1–C3, C2–H5
barrier 32 ± 4 kJ/mol; energy change -294 ± 4 kJ/mol

BrCN[C:3]1=[CH:4]N1.FCC1=[CH:1]O[CH2:2]1>>FCC1=[CH:2]O[C@@H:1]1[C@:3]1(NCBr)N[CH2:4]1
broken C2–H5; formed C1–C3, H5–C4
barrier 83 ± 4 kJ/mol; energy change -279 ± 4 kJ/mol


C[C@@]1(N)[C@@H:2]([NH:1]C)[C@@H:3]1O>>CC(N)(/[CH:2]=[N:1]/C)[CH2:3]O
broken N1–H4, C2–C3; formed C3–H4
barrier 216 ± 2 kJ/mol; energy change -73 ± 2 kJ/mol

CN[C@@H:1]1[C@@](C)(N)[C@H:2]1[OH:3]>>CN[CH2:1]C(C)(N)[CH:2]=[O:3]
broken C1–C2, O3–H4; formed C1–H4
barrier 242 ± 2 kJ/mol; energy change -76 ± 2 kJ/mol

CN[C@H:1]1[C@H](O)[C@]1(C)[NH2:2]>>CN[C-:1]1[C@H](O)[C@]1(C)[NH3+:2]
broken C1–H3; formed N2–H3
barrier 281 ± 2 kJ/mol; energy change 266 ± 2 kJ/mol

CN[C@H]1[C@H](O)[C@:1]1([CH3:2])[NH2:3]>>CN[C@H]1[C@H](O)[C:1]1=[CH2:2].[NH3:3]
broken C1–N3, C2–H4; formed N3–H4
barrier 315 ± 2 kJ/mol; energy change 134 ± 2 kJ/mol


CC[C:1]1([N:2]=[NH:3])N=[CH:4]NN1>>CC[C:1]1=N[CH2:4]NN1.[N:2]#[N:3]
broken C1–N2, N3–H5; formed C4–H5
barrier 74 ± 3 kJ/mol; energy change -214 ± 3 kJ/mol

C1=N[C:3](N=[NH:4])([CH2:2][CH3:1])NN1>>[CH2:1]=[CH2:2].c1n/[c:3](=N\[NH2:4])[nH][nH]1
broken C1–H5, C2–C3; formed N4–H5
barrier 230 ± 3 kJ/mol; energy change 68 ± 3 kJ/mol

CC[C:1]1(N=[NH:2])N=C[NH:3][NH:4]1>>CC[C:1](/N=C\[N:3]=[NH:4])=N/[NH2:2]
broken C1–N4, N3–H5; formed N2–H5
barrier 254 ± 3 kJ/mol; energy change 47 ± 3 kJ/mol

N=N[C:3]1([CH2:2][CH3:1])N=[CH:4]NN1>>N=N[C:3]1=N[CH2:4]NN1.[CH2:1]=[CH2:2]
broken C1–H5, C2–C3; formed C4–H5
barrier 301 ± 3 kJ/mol; energy change 148 ± 3 kJ/mol


CCC[C@@H]1[Si@H](C)[C:3](=O)[CH2:2][CH2:1]1>>CCC[C@H]([Si@H](C)[CH:3]=O)[CH:1]=[CH2:2]
broken C1–H4, C2–C3; formed C3–H4
barrier 291 ± 3 kJ/mol; energy change 92 ± 3 kJ/mol

CCC[C@H]1C[CH2:1]C(=[O:2])[Si@H]1C>>CCC[C@H]1C[CH:1]=C([OH:2])[Si@H]1C
broken C1–H3; formed O2–H3
barrier 295 ± 3 kJ/mol; energy change 20 ± 3 kJ/mol

CCC[C@@H:1]1[Si@H](C)C(=O)[CH2:3][CH2:2]1>>CCC[C:1]([SiH](C)C(=O)[CH3:3])=[CH2:2]
broken C1–H4, C2–C3; formed C3–H4
barrier 374 ± 9 kJ/mol; energy change 54 ± 3 kJ/mol

C[Si@@H]1C(=O)CC[C@@H]1[CH2:3][CH2:2][CH3:1]>>C[Si@@H]1C(=O)CC[C@@H]1[CH3:3].[CH2:1]=[CH2:2]
broken C1–H4, C2–C3; formed C3–H4
barrier 401 ± 9 kJ/mol; energy change 109 ± 3 kJ/mol